Calculated reaction energies (gas phase, electronic energies; relative to separate molecules; products apart, ions in contact; closed-shell steps only)

COCC1CN1N
* COCCCN=N, reaction energy -0.72 ± 0.02 eV
* CO/C=C/CNN, reaction energy -0.39 ± 0.02 eV
* COCC1[CH-]N1[NH3+], reaction energy 2.82 ± 0.02 eV  ([1,3] hydrogen shift)
* COC[C-]1CN1[NH3+], reaction energy 2.88 ± 0.02 eV  ([1,3] hydrogen shift)

---

CN1BNCCN1
* CN1[BH2-][NH+]=CCN1, reaction energy 1.96 ± 0.02 eV  (hydrogen shift)
* C=NBNCCN, reaction energy 0.04 ± 0.02 eV
* BNCCNN=C, reaction energy 1.68 ± 0.02 eV
* C[N+]1=NCCN[BH2-]1, reaction energy 1.66 ± 0.02 eV  (hydrogen shift)
* CN1BNC[CH-][NH2+]1, reaction energy 2.59 ± 0.02 eV  ([1,2] hydrogen shift)
* CN1B[NH2+]C[CH-]N1, reaction energy 3.32 ± 0.02 eV  (hydrogen shift)
* C=NBN(C)NC, reaction energy 1.24 ± 0.02 eV

---

C/C=C1/CC=C(O)OC1
* C=C1C[C@@H](C(=O)O)[C@H]1C, reaction energy -0.45 ± 0.02 eV  ([3,3] sigmatropic shift)
* C/C=C(\CO)CC=C=O, reaction energy 0.57 ± 0.02 eV
* C/C=C1/CCC(=O)OC1, reaction energy -0.79 ± 0.02 eV  ([1,3] hydrogen shift)
* C[C@@H]1[C@H]2C=C(O)OC[C@@H]12, reaction energy 0.25 ± 0.02 eV

---

C[C@@H]1C=C[C@](O)(S)P[SiH2]1
* CC1C=CC(=O)P[SiH2]1.S, reaction energy 0.22 ± 0.03 eV  (loss of hydrogen sulfide)
* CC1C=CC(=S)P[SiH2]1.O, reaction energy 0.15 ± 0.03 eV  (loss of water)
* CC1C=CC(O)=P[SiH2]1.S, reaction energy 0.34 ± 0.03 eV  (loss of hydrogen sulfide)
* CC1C=CC(S)=P[SiH2]1.O, reaction energy 0.16 ± 0.03 eV  (loss of water)
* CC(/C=C\C(=O)S)[SiH2]P, reaction energy -0.19 ± 0.03 eV

---

CC(=O)Oc1ccccn1.[CH2-][S+](C)C
* CC(=O)[O-].C[S+](C)Cc1ccccn1, reaction energy -1.57 ± 0.04 eV  (substitution at carbon)

---

CO[C@@]1(F)CC[C@]2(C)N[C@@H]21
* COC1(F)[CH-][NH+]=C(C)CC1, reaction energy 0.79 ± 0.03 eV  (ring opening)
* COC1(F)CCC(C)=NC1, reaction energy -0.68 ± 0.03 eV
* C=C1N[C@@H]1[C@](F)(CC)OC, reaction energy 1.23 ± 0.03 eV

---

ClCCOCC1C[SiH2]1
* C[SiH2]/C=C/OCCCl, reaction energy -1.11 ± 0.02 eV
* C=C1C[SiH2]1.OCCCl, reaction energy 0.95 ± 0.02 eV
* CC1C[SiH2]1.O=CCCl, reaction energy 0.32 ± 0.02 eV

---

C=C(CN(CCCl)OC)NC
* C=C(C/N=C/CCl)NC.CO, reaction energy -0.81 ± 0.03 eV  (loss of methanol)
* C=CN(CC(=C)NC)OC.Cl, reaction energy 0.65 ± 0.03 eV  (loss of hydrogen chloride)
* C/N=C(/C)CN(CCCl)OC, reaction energy -0.08 ± 0.03 eV  ([1,3] hydrogen shift)

---

CC1=C(N)CC1N
* C=C(N)/C(C)=C/N, reaction energy -0.42 ± 0.02 eV  (ring opening)
* C=C(N)/C(C)=C\N, reaction energy -0.41 ± 0.02 eV  (ring opening)
* CC1=C(N)[CH-]C1[NH3+], reaction energy 2.86 ± 0.02 eV  ([1,3] hydrogen shift)
* CC1=CCC1=N.N, reaction energy 0.56 ± 0.02 eV  (loss of ammonia)
* CC1=CCC1(N)N, reaction energy 0.08 ± 0.02 eV  ([1,3] shift of a group)
* C/C(N)=C(/C)C=N, reaction energy -0.64 ± 0.02 eV
* CC(=C=N)C(C)N, reaction energy 0.12 ± 0.02 eV

---

C/C(N=O)=N/C(C)Br
* C/C=N/C(C)=N\OBr, reaction energy 0.64 ± 0.02 eV  ([1,5] shift of a group)

---

C1=N[C@@H]2SC[C@@H]2C1
* SCC1C=CN=C1, reaction energy 0.13 ± 0.02 eV
* C1=CN=CC1.C=S, reaction energy 1.24 ± 0.02 eV  (retro-[2+2] cycloaddition)
* S=CC1C=NCC1, reaction energy 0.17 ± 0.02 eV
* C=CC/C=N\C=S, reaction energy 0.77 ± 0.02 eV
* S=CC1CC=NC1, reaction energy 0.14 ± 0.02 eV

---

C[C@@H]1CC=C1[C@@](O)(P)SS
* CC1CC([SH]=S)/C1=C(\O)P, reaction energy 0.43 ± 0.03 eV  ([2,3] sigmatropic shift)
* CC1CC=C1C(=O)P.SS, reaction energy 0.54 ± 0.03 eV
* CC1CC=C1C(=P)SS.O, reaction energy 0.31 ± 0.03 eV  (loss of water)